[1,2] hydrogen shift: 12 computed examples (gas phase, electronic energies; closed-shell steps only)

reaction energy, barrier in kJ/mol
C=C1OC=CC1C(=S)CF → C=C1[O+]=CC/C1=C(\[S-])CF: +141 ± 9, 220 ± 3
C=NN(CC)P(C)CC → [CH]NN(CC)P(C)CC: +180 ± 3, 353 ± 3
CCC(S)NC#CNC → CCC(S)N[C]/C=N\C: +36 ± 3, 286 ± 3
O=C1C=C[C]S1 → O=C1C=C=CS1: +13 ± 9, 310 ± 9
CC1NN=C(N)N1CO → CC1[N-]NC(N)=[N+]1CO: +147 ± 3, 287 ± 3
N#C/C(F)=C/O → N#CC(F)[C]O: +203 ± 2, 307 ± 2
C=C/N=N/C → C=C[N-][NH+]=C: +76 ± 2, 269 ± 2
N=C(N)N(N)C#CO → N=C(N)[N+](N)=C=C[O-]: -20 ± 2, 266 ± 2
C[SiH](C)C1=NCSC1 → C[SiH](C)[C-]1CSC=[NH+]1: +133 ± 2, 291 ± 2
FC1=CNSC1(F)F → FC1=CN=[SH]C1(F)F: +155 ± 2, 260 ± 2
C/C(CCS)=C(/C)[PH]#[N+][O-] → C/C(CCS)=C(C)\P=[NH+]/[O-]: -51 ± 9, 157 ± 9
CC(N=O)/C(O)=C/[SiH3] → CC(=[NH+]/[O-])/C(O)=C/[SiH3]: -67 ± 2, 192 ± 2